Loss of carbon monoxide: 6 computed examples (gas phase, no zero-point energy; products apart; closed-shell steps only)

(barrier, reaction energy; kcal/mol)
- CCC(=O)C(=O)Br → CCC(=O)Br.[C-]#[O+]: 29.6 ± 0.5, -2.8 ± 0.5
- N#CCC(=O)C(=O)Cl → N#CCC(=O)Cl.[C-]#[O+]: 32.9 ± 0.6, -2.1 ± 0.6
- C[Si](C)(C)C(=O)C(=O)C(F)(F)F → C[Si](C)(C)O[C]C(F)(F)F.[C-]#[O+]: 44.7 ± 0.8, 21.7 ± 0.8
- C=C(C)C(=O)C=O → C=C(C)[C]O.[C-]#[O+]: 60.2 ± 0.3, 53.7 ± 0.3
- N#CCC(=C=O)CB(O)O → N#C/C=C/CB(O)O.[C-]#[O+]: 72.6 ± 0.7, -1.2 ± 0.7
- O=C=C(Cc1ccccc1)Cc1ccc(F)cc1 → Fc1ccc(/C=C\Cc2ccccc2)cc1.[C-]#[O+]: 77.8 ± 1.3, 0.9 ± 1.3